Calculated barriers (gas phase, electronic energies)

{
 "reactant": "CC(C)ON(C)S",
 "reactions_kcal_mol": [
  {
   "product": "CC(C)O.CN=S",
   "barrier": 36.5,
   "error": 0.5
  },
  {
   "product": "C/N=[SH]/OC(C)C",
   "barrier": 45.9,
   "error": 2.1,
   "type": "[1,2] shift of a group"
  },
  {
   "product": "C=CC.CN(O)S",
   "barrier": 66.1,
   "error": 0.5,
   "type": "loss of propene"
  }
 ]
}

* * *

{
 "reactant": "CC#CC(=N)SSC=N",
 "reactions_kcal_mol": [
  {
   "product": "CC#CC1=NC(N)SS1",
   "barrier": 50.1,
   "error": 0.7
  },
  {
   "product": "C#N.CC#CC(=N)SS",
   "barrier": 59.4,
   "error": 0.6,
   "type": "loss of hydrogen cyanide"
  },
  {
   "product": "C=C=C=C(N)SSC=N",
   "barrier": 79.0,
   "error": 0.6,
   "type": "[1,5] hydrogen shift"
  }
 ]
}